[1,5] hydrogen shift: 15 computed examples (gas phase, no zero-point energy; closed-shell steps only; ±0.5 kcal/mol)

barrier, reaction energy in kcal/mol
[SiH3]C1C=CN=C1 → [SiH3]C1=CN=CC1: 30, 1
C/C(=C/CC#N)C(N)=O → CC(/C=C/C#N)=C(\N)O: 31, 15
CC(=O)N/C=C\C=C/C1CO1 → CC(=O)/N=C/C=C\CC1CO1: 37, 7
C/C([SiH3])=C\C(N)=O → C=C([SiH3])/C=C(/N)O: 37, 20
C/C(=C\C(=O)O)CCO → C=C(C=C(O)O)CCO: 41, 25
C#CC/C=C/C=C\[N+](=O)[O-] → C#CCC=C=C/C=[N+](/[O-])O: 47, 23
C/C(=C\S(C)=O)CCO → [CH2-]/C(=C\[S+](C)O)CCO: 48, 22
CC#C/C=C(/C)CC → CC=C=C/C(C)=C/C: 51, 2
C=CC/C=C\C=C/CC → C=CCC/C=C\C=C/C: 51, -1
C#C/C=C(\C)C=C → C=C=CC(=C)C=C: 53, 4
C=C=C(O)C#C[C@H]1C[C@@H]1CO → C=CC(O)=C=C=C1CC1CO: 63, -3
B/C(=C\C)N=C → B/C(C=C)=N/C: 66, 6
B/C(=C\C)N=C → B/C(C=C)=N\C: 86, 5
NC/C=C/C=C\S → N/C=C\C=C\CS: 89, -4
C/C=C/C#N → C=CC=C=N: 98, 26